Loss of methane: 15 computed examples (electronic energies, gas phase; products apart; closed-shell steps only)

(barrier, reaction energy; kcal/mol)
- C/C=C(/CC)[SiH2]C → C.C=CC(=[SiH2])CC: 81 ± 1, 48 ± 1
- C=CC(C)(O)C(F)=C=O → C.C=CC(=O)C(F)=C=O: 87 ± 1, 3 ± 1
- CCC(=O)C(C)(O)OC → C.CCC(=O)C(=O)OC: 86 ± 1, 2 ± 1
- CSC1=C(O)C(C)CN(O)[SiH2]1 → C.CC1CN(O)[SiH2]C(=S)C1=O: 63 ± 1, 22 ± 1
- C=C(C)[C@H](Cl)[C@@](C)(S)OC → C.C=C(C)C(Cl)C(=S)OC: 87 ± 2, 7 ± 1
- CCNCC(Br)C(F)=C=C=O → C.C=NCC(Br)C(F)=C=C=O: 107 ± 1, 17 ± 1
- CC(=N)SN(C)C → C.CN(C)SC#N: 102 ± 1, 11 ± 1
- C=CO[C@]1(C)C[C@@]1(C)O → C.C=COC1(C)CC1=O: 98 ± 1, 27 ± 1
- CNC(C)/C(C)=C(\N)O → C.CN/C=C(\C)C(=N)O: 58 ± 1, 1 ± 1
- C=CC(C)(O)SCC → C.C=CC(=O)SCC: 88 ± 1, 0 ± 1
- COC(C)(C)C → C.C=C(C)OC: 92 ± 2, 17 ± 1
- C/C(Br)=C(/N)C(C)C → C.C=C/C(N)=C(\C)Br: 86 ± 2, 19 ± 1
- CNC(C)/C(C)=C(\N)O → C.CN/C=C(/C)C(=N)O: 80 ± 1, 0 ± 1
- BPC1(C)NCOC1=O → BPC1=NCOC1=O.C: 106 ± 1, 10 ± 1
- C/N=C1/N[C@H](C)O[C@H]1C → C.C=NC1=COC(C)N1: 86 ± 1, 28 ± 1